Calculated reactions, lowest barriers found (gas phase, electronic energies; products apart; closed-shell steps only; from a machine-learned potential, ±0.7 kcal/mol)

From CC(C)=C(C)C(C)CCN
1. C=C(C)/C(C)=C/C.CCN; ΔE = 18.4 kcal/mol   activation energy 79.0 kcal/mol
2. C[C@H]1C[C@H](N)C(C)(C)[C@@H]1C; ΔE = -18.4 kcal/mol   activation energy 102.8 kcal/mol
3. C=N.CC(C)=C(C)C(C)C; ΔE = 21.9 kcal/mol   activation energy 104.9 kcal/mol